Easiest reactions found, calculated (gas phase, electronic energies; relative to separate molecules; products apart, ions in contact; closed-shell steps only; from a machine-learned potential)

reaction, barrier, reaction energy (kJ/mol)
N[C@H]1C[C@H](O)N1S >> N=CCC(O)NS  191 ± 2  -15 ± 2
N[C@H]1C[C@H](O)N1S >> C=CN.O/C=N/S  225 ± 2  +51 ± 2
N[C@H]1C[C@H](O)N1S >> CC(N)N(S)C=O  293 ± 2  -85 ± 2
CC1=C[C@H]([C@](C)(O)CF)S1 >> CC(=S)/C=C/C(C)(O)CF  125 ± 3  -4 ± 3
CC1=C[C@H]([C@](C)(O)CF)S1 >> CC(=S)/C=C\C(C)(O)CF  160 ± 3  +18 ± 3
CC1=C[C@H]([C@](C)(O)CF)S1 >> CC(=O)CF.CC1C=CS1  254 ± 3  +84 ± 3
CC1=C[C@H]([C@](C)(O)CF)S1 >> CC1=C/C(=C(/C)CF)S1.O  301 ± 3  +60 ± 3
CC1=C[C@H]([C@](C)(O)CF)S1 >> C=C(CF)C1C=C(C)S1.O  304 ± 3  +76 ± 3
NC=C=CP >> N/C=C/C=P  185 ± 1  -91 ± 1
NC=C=CP >> N/C=C1\CP1  211 ± 9  -42 ± 1
NC=C=CP >> N=C/C=C\P  220 ± 1  -69 ± 1
NC=C=CP >> NC1C=CP1  302 ± 2  -50 ± 1
NC=C=CP >> N=CC#CP.[H][H]  305 ± 2  +124 ± 2
CON(C)C(O)N=S >> CON(C)/C(O)=N\S  230 ± 9  -104 ± 9
CON(C)C(O)N=S >> C=NC(O)N=S.CO  250 ± 9  -59 ± 9
CC(C)(C(=N)N)C(N)Br >> CC(C)(C=N)C(N)=[NH2+].[Br-]  59 ± 3  +24 ± 3
CC(C)(C(=N)N)C(N)Br >> CC(C)(C#N)C(N)Br.N  284 ± 3  +49 ± 3
CC(C)(C(=N)N)C(N)Br >> CC(C)C(N)Br.N=C=N  429 ± 3  +96 ± 3
C=C1C(=O)PCC1/C=C/C >> C[C@H]1C[C@@]23C(=O)PC[C@@H]2[C@@H]13  232 ± 3  +38 ± 3
C=C1C(=O)PCC1/C=C/C >> C=C1C(=O)PC[C@]12C[C@H]2C  279 ± 3  +24 ± 3
C=C1C(=O)PCC1/C=C/C >> C/C=C/[C@H]1CP2C(=O)[C@@]12C  287 ± 9  +83 ± 3
C=C1C(=O)PCC1/C=C/C >> C/C=C/[C@H]1CP2C(=O)[C@]12C  290 ± 9  +86 ± 3
C=C1C(=O)PCC1/C=C/C >> C=C1[C@@H](/C=C/C)CP2O[C@H]12  293 ± 9  +7 ± 3
C=C1C(=O)PCC1/C=C/C >> C[C@H]1C[C@]23C(=O)PC[C@H]2[C@H]13  297 ± 9  +35 ± 3
C=C1C(=O)PCC1/C=C/C >> C#CC(=O)PC/C=C/CC  303 ± 3  +158 ± 3
C=C1C(=O)PCC1/C=C/C >> C=C1C(=O)P2C[C@H]1[C@H]2CC  303 ± 3  +1 ± 3
C=C(C)C(C)(C)/C(CO)=N/C >> C/N=C1\COCC(C)C1(C)C  284 ± 3  -44 ± 3
C=C(C)C(C)(C)/C(CO)=N/C >> C=C(C)C(C)(C)/C=N/C.C=O  386 ± 3  +75 ± 3
CB1CC=CC1.OC(OCl)OBr >> C=CC=C.CB(Cl)OC(O)OBr  80 ± 4  -365 ± 4